[1,4] hydrogen shift: 10 computed examples (gas phase, no zero-point energy; closed-shell steps only)

(barrier, reaction energy; kcal/mol)
C=C=C(OC)N(C)N>>C=C[C-](OC)[N+](C)=N  27.0 ± 0.6  -3.4 ± 0.6
N=NC12N=S1N2>>N[N-]C12N=S1#[N+]2  31.8 ± 0.4  9.1 ± 0.5
CC/C(C)=C/N=O>>C=C(/C=[NH+]/[O-])CC  37.2 ± 0.5  -1.3 ± 0.5
BPC1(C)NCOC1=O>>[BH2-]=PC1(C)NCOC1=[OH+]  40.1 ± 0.6  31.6 ± 0.6
C[C@@H]1C=NN[C@@H](N=S)S1>>C[C@@H]1C=N[N-][C@@H](N=[SH+])S1  46.6 ± 2.3  31.7 ± 2.1
C=CP(C)N>>CC=P(C)=N  61.4 ± 0.4  18.1 ± 0.4
C=C1SSC=C1OC>>C=[O+][C-]1CSSC1=C  61.5 ± 0.6  46.9 ± 0.6
C#CC(=S)C1C=COC1=C>>C=C=C([S-])C1=CC=[O+]C1=C  62.7 ± 2.1  9.8 ± 2.1
CCC/C(S)=C/OC>>[CH2-]/[O+]=C\C(S)CCC  66.6 ± 0.6  49.6 ± 0.6
C=CP(C)N>>C=P(N)=CC  67.1 ± 0.4  33.8 ± 0.4